Loss of hydrogen sulfide, calculated barrier and reaction energy (gas phase, no zero-point energy; products apart; closed-shell steps only; from a machine-learned potential)

barrier, reaction energy in kcal/mol
- O=S(=O)(O)OCCCS → C=CCOS(=O)(=O)O.S: 78 ± 1, 23 ± 1
- FC(F)CCCS → C=CCC(F)F.S: 74 ± 1, 21 ± 1
- CN=C=C[Si@H](C)[C@@H](Br)[C@H](O)S → CN=C=C[Si@H](C)[C@@H](Br)C=O.S: 49 ± 1, 13 ± 1
- OCCCS → C=CCO.S: 75 ± 1, 22 ± 1
- C=CC(C)(S)OCC → C=C=C(C)OCC.S: 62 ± 1, 30 ± 1
- CO[C@H](CSC)[C@@H](S)Cl → CO/C(=C\Cl)CSC.S: 75 ± 2, 17 ± 1
- OCCCS → C1COC1.S: 83 ± 1, 32 ± 1
- FC(F)(F)OCCCS → C=CCOC(F)(F)F.S: 75 ± 1, 22 ± 1
- NCCCS → C=CCN.S: 70 ± 1, 21 ± 1
- CCC(=C(C)C)N(O)S → C=C(C)/C(CC)=N/O.S: 34 ± 2, -10 ± 1